Loss of formaldehyde, calculated (gas phase, no zero-point energy; closed-shell steps only)

(barrier; kcal/mol)
CCO/C=C/N(S)CO → C=O.CCO/C=C/NS: 51 ± 1
C#CC(C)(CO)N=C → C#C/C(C)=N\C.C=O: 48 ± 1
C=C(C)C(CC)(OC)PCl → C=O.CCC(PCl)=C(C)C: 50 ± 1
CC(=C=NC1NN1)CO → C=O.CC=C=NC1NN1: 73 ± 1
CCO/C=C/N(S)CO → C=O.CCOC/C=N\S: 50 ± 1
CC(C)=C(O)CCC=O → C=CC(O)=C(C)C.C=O: 80 ± 1
C#CC(C)(CO)N=C → C#CC(C)N=C.C=O: 97 ± 1
CC(C)=C=C(N)SCO → C=O.CC(C)=C=C(N)S: 53 ± 1
C#CN(C#CC#N)CO → C#CNC#CC#N.C=O: 55 ± 1
C[C@@H](CF)[C@@H](F)COCF → C=O.C[C@@H](CF)[C@@H](F)CF: 83 ± 1
CCC(OC)C1=C(C)[SiH2]1 → C=O.CC/C=C1/[SiH2]C1C: 57 ± 1
CON/C(C)=C(/C)Br → C=O.CC(=N)C(C)Br: 32 ± 1
C=C(OO)C1(OC)COCO1 → C/C(OO)=C1\COCO1.C=O: 56 ± 1
C[C@@H]1CON[C@@H]1Br → C/C=C(/N)Br.C=O: 68 ± 1
CO/C=C\C(C)(C)N → C=CC(C)(C)N.C=O: 81 ± 2
COC(=C=CCS)C=O → C=O.O=CC#CCCS: 55 ± 1